Isomers, calculated energies in eV (gas phase, electronic energies; best shapes found; ±0.03 eV)

CCC1=C[C@H](O)[C@H](F)CO1  0.00
C=C(CC)OCC(F)C=O  0.68
CC[C@@H]1OC[C@@H](F)[C@H]2O[C@H]21  0.78
CCC1=CC([OH2+])[C-](F)CO1  3.73